Lowest calculated barriers found (electronic energies, gas phase; products apart; closed-shell steps only; ±2 kJ/mol)

# C/C=C(/C)C/N=C\OOP
→ C/C=C(/C)CNC=O.O=P: barrier 32 kJ/mol, reaction energy -279 kJ/mol

# C=CCCC(Cl)CC
→ C=CC/C=C/CC.Cl: barrier 231 kJ/mol, reaction energy +87 kJ/mol  (loss of hydrogen chloride)
→ C=CCC/C=C/C.Cl: barrier 237 kJ/mol, reaction energy +85 kJ/mol  (loss of hydrogen chloride)
→ C=CC/C=C\CC.Cl: barrier 237 kJ/mol, reaction energy +92 kJ/mol  (loss of hydrogen chloride)
→ C=C(Cl)CC.C=CC: barrier 251 kJ/mol, reaction energy +100 kJ/mol  (loss of propene)
→ C=C.C=CC(Cl)CC: barrier 326 kJ/mol, reaction energy +114 kJ/mol  (loss of ethylene)
→ C[C@@H]1CCCC[C@H]1Cl: barrier 413 kJ/mol, reaction energy -93 kJ/mol